Hydrogen transfer between molecules, calculated barrier (gas phase, electronic energies; relative to the pair in contact)

(barrier; kcal/mol)
SCCc1ccccc1.[C-]#N>>C#N.[S-]CCc1ccccc1  4.6 ± 0.8
CP(C)CN=[N+]=[N-].[CH2-]C#N>>C=[P+](C)C[N-]N=[N-].CC#N  19.2 ± 0.7
CC(=O)[O-].COCCS>>CC(=O)O.COCC[S-]  1.4 ± 0.6
C[Si](C)(C)CS.[C-]#N>>C#N.C[Si](C)(C)C[S-]  2.3 ± 0.6
CC(=O)CS.CC(=O)[O-]>>C/C([O-])=C/S.CC(=O)O  20.3 ± 0.7
N#CCCS.[C-]#N>>C#N.N#CCC[S-]  1.8 ± 0.5
CCCS.C[S-]>>CCC[S-].CS  0.7 ± 0.4
SCc1ccco1.[NH4+]>>N.SCC1C=CC=[O+]1  16.3 ± 0.6
CCS.C[S-]>>CC[S-].CS  0.6 ± 0.3